Computed reactions and their energies (electronic energies, gas phase; relative to the pair in contact; products in contact; ±0.5 kcal/mol)

Start: COCC1CO1.O=P([O-])(O)O

| product | reaction energy (kcal/mol) | kind |
|---|---|---|
| COCC(C[O-])OP(=O)(O)O | 15.3 |  |
| COCC([O-])COP(=O)(O)O | 13.9 |  |
| COCC(O)COP(=O)([O-])O | -24.8 |  |
| COP(=O)(O)O.[O-]CC1CO1 | 45.6 | substitution at carbon |
| CO.O=P([O-])(O)OCC1CO1 | -1.6 |  |

Start: C[O-].NCC1CO1

| product | reaction energy (kcal/mol) | kind |
|---|---|---|
| COCC([O-])CN | -23.1 |  |
| COC(CN)C[O-] | -20.1 |  |
| CO.N/C=C\C[O-] | -28.9 |  |
| CO.N/C=C/C[O-] | -5.8 |  |
| C=C([O-])CN.CO | -40.4 |  |
| CO.NC/C=C/[O-] | -34.9 |  |